Computed reactions, easiest found (gas phase, no zero-point energy; reactants and products apart; closed-shell steps only)

CC/N=C(\F)C(C)N
* CCN=C=C(C)N.F, Ea = 223 ± 2 kJ/mol   ΔE 132 ± 2 kJ/mol  (loss of hydrogen fluoride)
* CCN[C@@]1(F)N[C@H]1C, Ea = 260 ± 2 kJ/mol   ΔE 77 ± 2 kJ/mol
* C=C/C(F)=N/CC.N, Ea = 295 ± 2 kJ/mol   ΔE 66 ± 2 kJ/mol  (loss of ammonia)
* CCN/C(F)=C(\C)N, Ea = 309 ± 2 kJ/mol   ΔE 31 ± 2 kJ/mol  ([1,3] hydrogen shift)
* C=C.CC(N)C(=N)F, Ea = 328 ± 2 kJ/mol   ΔE 88 ± 2 kJ/mol  (loss of ethylene)

C/C=C(\N)C(=O)C(=N)CC
* CCC1=N[C@@H](C)[C@H](N)C1=O, Ea = 373 ± 3 kJ/mol   ΔE -40 ± 3 kJ/mol

CC=C=C=C(NC)NN
* CCC#C/C(=N/C)NN, Ea = 162 ± 3 kJ/mol   ΔE -44 ± 3 kJ/mol  ([1,5] hydrogen shift)
* CC=C=C=C([N-]N)[NH2+]C, Ea = 209 ± 3 kJ/mol   ΔE 142 ± 3 kJ/mol  ([1,3] hydrogen shift)

C[C@@H]1CO[C@]12CCOC2=O
* C/C=C1\CCOC1=O.C=O, Ea = 243 ± 9 kJ/mol   ΔE 39 ± 2 kJ/mol  (retro-[2+2] cycloaddition)
* C=CC.O=C1CCOC1=O, Ea = 263 ± 2 kJ/mol   ΔE 48 ± 2 kJ/mol  (retro-[2+2] cycloaddition)
* C[C@@H]1CO[C@]1(C=O)CC=O, Ea = 330 ± 2 kJ/mol   ΔE 94 ± 2 kJ/mol
* C=C[C@@]1(C(=O)O)OC[C@H]1C, Ea = 359 ± 2 kJ/mol   ΔE 25 ± 2 kJ/mol

CNC(C)(C)C(C)O
* C=CC(C)(C)NC.O, Ea = 299 ± 2 kJ/mol   ΔE 62 ± 2 kJ/mol  (loss of water)
* CNC(C)(C)C(C)=O.[H][H], Ea = 364 ± 2 kJ/mol   ΔE 83 ± 2 kJ/mol  (loss of hydrogen)
* C.CNC(C)(C)C=O, Ea = 365 ± 2 kJ/mol   ΔE 47 ± 2 kJ/mol  (loss of methane)
* CC=O.CNC(C)C, Ea = 378 ± 2 kJ/mol   ΔE 59 ± 2 kJ/mol  (loss of acetaldehyde)
* CCO.CN=C(C)C, Ea = 426 ± 2 kJ/mol   ΔE 71 ± 2 kJ/mol  (loss of ethanol)

C=C(O)/N=C(\N)CC
* CCC(=N)/N=C(\C)O, Ea = 94 ± 2 kJ/mol   ΔE -29 ± 2 kJ/mol  ([1,5] hydrogen shift)
* C=C([O-])NC(=[NH2+])CC, Ea = 153 ± 2 kJ/mol   ΔE 31 ± 2 kJ/mol  ([1,3] hydrogen shift)
* C=C=NC(=N)CC.O, Ea = 173 ± 2 kJ/mol   ΔE 128 ± 2 kJ/mol  (loss of water)

CC(=C=N)C1(C)CC1
* CC1=C(C)C(=N)CC1, Ea = 212 ± 2 kJ/mol   ΔE -173 ± 2 kJ/mol  ([1,3] shift of a group)
* CC/C(C)=C(\C)C#N, Ea = 256 ± 2 kJ/mol   ΔE -151 ± 2 kJ/mol
* CC(C#N)C1(C)CC1, Ea = 278 ± 2 kJ/mol   ΔE -110 ± 2 kJ/mol

C=C[C@@H]1[C@H](Cl)C(=C)[C@@H]1F
* FC1C=CCC/C1=C\Cl, Ea = 145 ± 9 kJ/mol   ΔE -125 ± 3 kJ/mol  ([3,3] sigmatropic shift)

O=C(Cl)SC=S.OC/N=C/[SiH3]
* O=C(Cl)SC(S)OC/N=C/[SiH3], Ea = 119 ± 3 kJ/mol   ΔE -51 ± 3 kJ/mol  (addition)
* O/C=N/[C@@H]([SiH3])O[C@H](Cl)SC=S, Ea = 143 ± 3 kJ/mol   ΔE -44 ± 3 kJ/mol  (addition)
* OC/N=C/[SiH2]OC(Cl)SC=S, Ea = 161 ± 3 kJ/mol   ΔE -142 ± 3 kJ/mol  (addition)
* OC(Cl)(OC/N=C/[SiH3])SC=S, Ea = 164 ± 3 kJ/mol   ΔE -10 ± 3 kJ/mol  (addition)

CC(C#CCS)C=O
* C[C@@H]1C(=C=CS)[C@@H]1O, Ea = 227 ± 2 kJ/mol   ΔE 109 ± 2 kJ/mol
* Cc1coc(CS)c1, Ea = 229 ± 2 kJ/mol   ΔE -146 ± 2 kJ/mol
* CC=C=C(C=O)CS, Ea = 234 ± 2 kJ/mol   ΔE -31 ± 2 kJ/mol  ([1,3] shift of a group)
* CC1=C=C(CS)OC1, Ea = 249 ± 2 kJ/mol   ΔE 112 ± 2 kJ/mol
* C=C=C(S)C(C)C=O, Ea = 263 ± 9 kJ/mol   ΔE -6 ± 2 kJ/mol  ([1,3] shift of a group)
* CC(C=O)/C=C1\CS1, Ea = 264 ± 2 kJ/mol   ΔE -35 ± 2 kJ/mol

C/C=C(CO)\C(O)=C/C
* C=C/C(CO)=C(/O)CC, Ea = 173 ± 2 kJ/mol   ΔE -13 ± 2 kJ/mol  ([1,5] hydrogen shift)
* C[C@@H]1C(O)=C(CO)[C@H]1C, Ea = 205 ± 2 kJ/mol   ΔE 15 ± 2 kJ/mol  (ring closure (ring of 4))
* C=O.CC=C=C(O)CC, Ea = 218 ± 2 kJ/mol   ΔE 145 ± 2 kJ/mol  (loss of formaldehyde)
* C/C=C1/OC1(CC)CO, Ea = 282 ± 2 kJ/mol   ΔE 77 ± 2 kJ/mol
* C/C=C(/O)C(C=O)CC, Ea = 306 ± 2 kJ/mol   ΔE -38 ± 2 kJ/mol

CC1CC[SiH2]C(=S)N1
* CC1CC[SiH2]C(S)=N1, Ea = 151 ± 2 kJ/mol   ΔE 51 ± 2 kJ/mol  ([1,3] hydrogen shift)
* C=CCC[SiH2]C(=N)S, Ea = 256 ± 2 kJ/mol   ΔE 123 ± 2 kJ/mol
* C/C=C/C[SiH2]C(=N)S, Ea = 273 ± 2 kJ/mol   ΔE 108 ± 2 kJ/mol
* CC(=N)CC[SiH2]C=S, Ea = 293 ± 2 kJ/mol   ΔE 115 ± 2 kJ/mol
* C/C=C/C[SiH2]C(N)=S, Ea = 349 ± 2 kJ/mol   ΔE 57 ± 2 kJ/mol
* C=CCC[SiH2]C(N)=S, Ea = 350 ± 2 kJ/mol   ΔE 69 ± 2 kJ/mol
* C/C=N/C(=S)[SiH2]CC, Ea = 448 ± 2 kJ/mol   ΔE 97 ± 2 kJ/mol